Addition, calculated barrier and reaction energy (gas phase, electronic energies; relative to separate molecules; closed-shell steps only)

barrier, reaction energy in kJ/mol
C=CO.CC(=O)OCCO → CC(=O)OCCOC(C)O: 162 ± 2, -94 ± 2
COC(=O)CCC#N.N → COC(=O)CCC(=N)N: 238 ± 3, -44 ± 3
Br.CC(=O)CCOC(C)=O → CC(=O)CCOC(C)(O)Br: 75 ± 3, 17 ± 3
C=P.CC(=O)OCC(C)C → C=POC(C)OCC(C)C: 181 ± 3, -44 ± 3
C1=CCC=C1.COC(=O)CC(F)F → O=C(CC(F)F)OCC1C=CCC1: 248 ± 4, -88 ± 4
COC(C)=O.Cl → COC(C)(O)Cl: 88 ± 2, 24 ± 2
COC(=O)CC(=O)OC.CP(C)C → COC(=O)CC(O)(CP(C)C)OC: 342 ± 4, -1 ± 4
C=CCCC(=O)OC.O=[O+][O-] → C=C(CCC(=O)OC)OOO: 127 ± 9, -203 ± 2
COC(=O)COC(F)(F)F.c1c[nH]cn1 → O=C(COC(F)(F)F)OCC1CN=CN1: 421 ± 9, -16 ± 4
CC(=O)OCC(C)(C)C.Cl → CC(C)(C)COC(C)(O)Cl: 83 ± 3, 22 ± 3
C=COC.COC(=O)CCl → COCCO/C(=C\Cl)OC: 230 ± 3, 75 ± 3
CC(=O)OCCC(=O)O.CS → CSOC(C)OCCC(=O)O: 413 ± 3, 88 ± 3
C=CO.CC(=O)OCS → CC(=O)OCSC(C)O: 170 ± 3, -97 ± 3
C=CNCF.O=C1PCC1Cl → O[C@]1(C/C=N/CF)PC[C@@H]1Cl: 75 ± 3, -72 ± 3
C1=CCC=C1.COC(=O)CCC(=O)O → COC(=O)[C@H](CC(=O)O)[C@H]1C=CCC1: 225 ± 9, -74 ± 2
Br.COC(=O)CB(O)O → COC(O)(Br)CB(O)O: 83 ± 3, 15 ± 3
COC(=O)CCF.Oc1ccccc1 → COC(=O)[C@H](CF)[C@@H]1C=CCC=C1O: 311 ± 4, 46 ± 4
CC(=O)OCOC(C)=O.CS → CSC(C)(O)OCOC(C)=O: 181 ± 3, 8 ± 3
CSCOC(C)=O.c1c[nH]cn1 → CS[C@H](OC(C)=O)[C@H]1N=CCN1: 274 ± 4, 14 ± 4
CO.COC(=O)CSC → COC(O)(CSC)OC: 163 ± 3, -4 ± 3
C#[N+][O-].CC(=O)OCC(C)C → CC(=O)OCC(C)C/C=N\O: 201 ± 3, -136 ± 3
COC(=O)Cc1ccco1.S → COC(=O)CC1(S)CC=CO1: 203 ± 3, -15 ± 3
C=CN(C)C.COC(=O)CS → CO/C(=C/S)OC(C)N(C)C: 126 ± 3, 36 ± 3
C=P.COC(=O)CC(=O)OC → C=PC(O)(CC(=O)OC)OC: 212 ± 3, -5 ± 3
C#[N+][O-].COC(=O)CC(=O)O → COC(=O)CC(=O)O/C=N\O: 45 ± 3, -94 ± 3